Substituent effects on [R]C(=C)C with ozone ([3+2] cycloaddition), computed (electronic energies, gas phase; relative to separate molecules; lowest routes found)

R = 4-chlorophenyl: C=C(C)c1ccc(Cl)cc1.O=[O+][O-] → CC1(c2ccc(Cl)cc2)COOO1

| R | barrier (kJ/mol) | reaction energy (kJ/mol) |
|---|---|---|
| amino | -5 ± 2 | -247 ± 2 |
| 4-chlorophenyl | 6 ± 4 | -229 ± 4 |
| silyl | 9 ± 4 | -224 ± 5 |
| cyclobutyl | 11 ± 2 | -245 ± 2 |
| methoxymethyl | 13 ± 2 | -246 ± 2 |
| H | 15 ± 6 | -239 ± 8 |
| fluoromethyl | 16 ± 3 | -242 ± 4 |
| dihydroxyboryl | 17 ± 3 | -237 ± 3 |
| cyanomethyl | 17 ± 3 | -240 ± 3 |
| 2-hydroxyethyl | 17 ± 2 | -237 ± 2 |
| difluoromethyl | 18 ± 3 | -236 ± 3 |
| trifluoromethyl | 22 ± 3 | -229 ± 3 |